Easiest reactions found, calculated (gas phase, no zero-point energy; reactants and products apart; closed-shell steps only; machine-learned potential)

COC1(C)CCC1(C)C
- C=C(CCC(C)C)OC: barrier 274 ± 9 kJ/mol; reaction energy -20 ± 2 kJ/mol
- C=C1CCC1(C)C.CO: barrier 288 ± 2 kJ/mol; reaction energy +88 ± 2 kJ/mol
CC/N=C/CO.P[C@]12C[C@H]1CO2
- CCN[C@@H](CO)P[C@]12C[C@H]1CO2: barrier 300 ± 4 kJ/mol; reaction energy -64 ± 4 kJ/mol
CCN([SiH3])CC(C)N
- CCN1CC(C)N[SiH2]1.[H][H]: barrier 197 ± 2 kJ/mol; reaction energy -10 ± 2 kJ/mol
- C/C=C/N([SiH3])CC.N: barrier 305 ± 2 kJ/mol; reaction energy +43 ± 2 kJ/mol
- C/C=C\N([SiH3])CC.N: barrier 308 ± 2 kJ/mol; reaction energy +51 ± 2 kJ/mol
- C=C.CC(N)CN[SiH3]: barrier 312 ± 2 kJ/mol; reaction energy +84 ± 2 kJ/mol
- C=CCN([SiH3])CC.N: barrier 321 ± 2 kJ/mol; reaction energy +80 ± 2 kJ/mol
- C=C(C)N.CCN[SiH3]: barrier 357 ± 2 kJ/mol; reaction energy +49 ± 2 kJ/mol
- CCN([SiH3])C(C)(C)N: barrier 376 ± 2 kJ/mol; reaction energy -21 ± 2 kJ/mol
- CC=N.CCN(C)[SiH3]: barrier 409 ± 2 kJ/mol; reaction energy +84 ± 2 kJ/mol
NCCP(=O)(O)O
- OP1(O)(O)CCN1: barrier 196 ± 2 kJ/mol; reaction energy +119 ± 2 kJ/mol
- NCCP(=O)=O.O: barrier 224 ± 2 kJ/mol; reaction energy +195 ± 2 kJ/mol
- C=CP(=O)(O)O.N: barrier 254 ± 2 kJ/mol; reaction energy +91 ± 2 kJ/mol
- C=N.C=P(O)(O)O: barrier 271 ± 2 kJ/mol; reaction energy +284 ± 2 kJ/mol
- NCC=P(O)(O)O: barrier 306 ± 2 kJ/mol; reaction energy +171 ± 2 kJ/mol
- NC1CP1(O)(O)O: barrier 349 ± 2 kJ/mol; reaction energy +271 ± 2 kJ/mol
- C=N.CP(=O)(O)O: barrier 358 ± 2 kJ/mol; reaction energy +103 ± 2 kJ/mol
C#CC1=C2OC(=O)C2CN1
- C#CC(=C=O)NCC=C=O: barrier 107 ± 3 kJ/mol; reaction energy +17 ± 3 kJ/mol
- C#C[C@H]1N2C[C@H]3C(=O)O[C@@]312: barrier 309 ± 9 kJ/mol; reaction energy +116 ± 3 kJ/mol
C=C=C(N)SC(O)CC
- C=CC(N)=S.CCC=O: barrier 84 ± 3 kJ/mol; reaction energy -62 ± 3 kJ/mol
- C/C=C\O.C=CC(N)=S: barrier 167 ± 3 kJ/mol; reaction energy -26 ± 3 kJ/mol
- C/C=C/O.C=CC(N)=S: barrier 167 ± 3 kJ/mol; reaction energy -25 ± 3 kJ/mol
- C=C=C(N)S.CCC=O: barrier 210 ± 3 kJ/mol; reaction energy +70 ± 3 kJ/mol
- C=CC(=N)SC(O)CC: barrier 214 ± 3 kJ/mol; reaction energy -94 ± 3 kJ/mol
- C=C(C(N)=S)C(O)CC: barrier 233 ± 3 kJ/mol; reaction energy -128 ± 3 kJ/mol
- C=C=C=N.CCC(O)S: barrier 275 ± 9 kJ/mol; reaction energy +129 ± 3 kJ/mol